Substituent effects on [R]C=C=O with hydrogen chloride, computed (electronic energies, gas phase; reactants and products apart; lowest routes found; from a machine-learned potential)

R = 2-hydroxyethyl: Cl.O=C=CCCO → OCCCCl.[C-]#[O+]

R,barrier / kJ/mol,reaction energy / kJ/mol
2-hydroxyethyl,145 ± 2,-73 ± 2
chloromethyl,150 ± 2,-75 ± 2
cyanomethyl,154 ± 2,-79 ± 2
4-aminophenyl,158 ± 3,-63 ± 3
4-methoxyphenyl,162 ± 4,-61 ± 4
tert-butyl,163 ± 3,-76 ± 2
H,164 ± 1,-63 ± 1
dimethylphosphino,174 ± 2,-46 ± 2